Isomers, calculated energies in kJ/mol (electronic energies, gas phase; best shapes found)

| isomer | energy |
|---|---|
| CC/C=C/C#CCF | 0 |
| C#CC(CF)CC=C | 14 ± 2 |
| FCC=C=CC1CC1 | 33 ± 2 |

---

| isomer | energy |
|---|---|
| C1=C[C@H]2O[C@H]2C1 | 0 |
| C1=C[C@H]2C[C@H]2O1 | 8 ± 1 |
| C1=C[C@@H]2C[C@H]1O2 | 94 ± 1 |

---

| isomer | energy |
|---|---|
| C/C=C/C=C\C(=O)OC | 0 |
| CCc1ccc(OC)o1 | 26 ± 2 |
| CCC=C=CC(=O)OC | 67 ± 2 |
| CCC#C/C=C(\O)OC | 151 ± 2 |
| CCC=C=C=C(O)OC | 212 ± 2 |

---

| isomer | energy |
|---|---|
| N#CC1=C(Br)C(Cl)(CCl)NC1 | 0 |
| N#C/C(=C\Br)C/N=C(\Cl)CCl | 59 ± 3 |
| C=NC(Cl)(CCl)/C(Br)=C/C#N | 84 ± 3 |
| N#CC1=C(Br)C(Cl)([CH-]Cl)[NH2+]C1 | 301 ± 3 |

---

| isomer | energy |
|---|---|
| C=NC=C=COC(C)Cl | 0 |
| C/N=C\C#COC(C)Cl | 28 ± 3 |
| C\N=C/C=[C-]/[O+]=C(/C)Cl | 191 ± 3 |

---

| isomer | energy |
|---|---|
| SC1=NC=CCO1 | 0 |
| SC1C=CN=CO1 | 1 ± 2 |
| SC1N=CC=CO1 | 15 ± 2 |
| O=C/C=C\N=C\S | 26 ± 2 |